Loss of hydrogen sulfide, calculated (gas phase, no zero-point energy; products apart; closed-shell steps only)

barrier, reaction energy in kcal/mol
C[C@H](O)[C@H](F)N(O)S>>C[C@H](O)[C@H](F)N=O.S  59.4 ± 0.6  18.1 ± 0.6
CC(=O)N1CCCC(S)=C1C>>CC(=O)N1CCC=C=C1C.S  94.9 ± 0.8  58.7 ± 0.8
CCO[C@H](N)[C@@](C)(S)[SiH2]Cl>>C=C([SiH2]Cl)C(N)OCC.S  74.7 ± 0.7  23.0 ± 0.7
C=C=COC(=O)C(O)(S)CC>>C=C=COC(=O)C(=O)CC.S  49.6 ± 0.8  13.9 ± 0.8
CC#CC(N)(S)/C=C(\N)F>>CC#C/C(N)=C\C(=N)F.S  17.1 ± 0.7  2.4 ± 0.7
SCCCCS>>C1CCSC1.S  72.0 ± 0.5  1.6 ± 0.4
SCCCCS>>C=CCCS.S  73.6 ± 0.4  20.2 ± 0.4
C=C1C(S)CSP1N1CN1>>C=C1C=CSP1N1CN1.S  66.7 ± 2.1  15.8 ± 0.7
CNC(C)(S)/C(Br)=C\NN>>C/N=C(C)\C(Br)=C/NN.S  35.0 ± 0.7  10.5 ± 0.7
CO/C(=C\C(C)C)NS>>COC(=N)C=C(C)C.S  54.5 ± 2.1  -8.4 ± 0.6
CC(=C=C(N)S)/C(F)=C\F>>CC(=C=C=N)/C(F)=C\F.S  55.7 ± 2.1  23.8 ± 0.7
CN1C[C@](O)(S)[C@@]1(C)Cl>>CN1CC(=O)C1(C)Cl.S  50.9 ± 0.6  11.5 ± 0.6